Lowest calculated barriers found (electronic energies, gas phase; products apart; closed-shell steps only)

Reactant: ClC1=C(Cl)CC(Br)=C1
Product: ClC1=CC(Br)C=C1Cl
Reaction energy: 1.5 ± 0.6 kcal/mol
Barrier: 35.3 ± 0.6 kcal/mol

Reactant: ClC1=C(Cl)CC(Br)=C1
Product: ClC1=CC(Br)=CC1Cl
Reaction energy: 3.4 ± 0.6 kcal/mol
Barrier: 36.7 ± 0.6 kcal/mol

* * *

Reactant: CC1=C(C(C)(N)F)N1
Product: CC1=NC/1=C(\C)N.F
Reaction energy: -3.2 ± 0.6 kcal/mol
Barrier: 33.9 ± 0.6 kcal/mol

Reactant: CC1=C(C(C)(N)F)N1
Product: CC(=N)C1=C(C)N1.F
Reaction energy: 11.0 ± 0.6 kcal/mol
Barrier: 38.8 ± 0.6 kcal/mol

Reactant: CC1=C(C(C)(N)F)N1
Product: CC1=C(C(C)([NH3+])F)[N-]1
Reaction energy: 37.6 ± 0.6 kcal/mol
Barrier: 42.8 ± 0.6 kcal/mol

Reactant: CC1=C(C(C)(N)F)N1
Product: C.CC1=NC/1=C(\N)F
Reaction energy: 6.6 ± 0.6 kcal/mol
Barrier: 75.3 ± 2.1 kcal/mol

* * *

Reactant: C=C(O)C1(C)CC1=O
Product: C=C=O.CC1=C(O)C1
Reaction energy: 38.1 ± 0.3 kcal/mol
Barrier: 48.9 ± 0.3 kcal/mol

Reactant: C=C(O)C1(C)CC1=O
Product: CC(=O)C1(C)CC1=O
Reaction energy: -12.8 ± 0.3 kcal/mol
Barrier: 55.6 ± 0.3 kcal/mol

* * *

Reactant: C=C1C[C@@H](N)N2C[C@]2(F)S1
Product: NC1CC(=S)CCC(F)=N1
Reaction energy: -25.8 ± 0.7 kcal/mol
Barrier: 57.8 ± 2.1 kcal/mol

Reactant: C=C1C[C@@H](N)N2C[C@]2(F)S1
Product: C=C1CC(N)=NC(C)(F)S1
Reaction energy: -34.8 ± 0.7 kcal/mol
Barrier: 59.4 ± 2.1 kcal/mol

Reactant: C=C1C[C@@H](N)N2C[C@]2(F)S1
Product: C=C(CC=N)SC1(F)CN1
Reaction energy: 15.6 ± 0.7 kcal/mol
Barrier: 64.0 ± 0.7 kcal/mol

Reactant: C=C1C[C@@H](N)N2C[C@]2(F)S1
Product: C=C1CC(N)N2C=C2S1.F
Reaction energy: 52.9 ± 0.7 kcal/mol
Barrier: 74.2 ± 0.7 kcal/mol

Reactant: C=C1C[C@@H](N)N2C[C@]2(F)S1
Product: C=C(C)SC1(F)CN1C=N
Reaction energy: 13.9 ± 0.7 kcal/mol
Barrier: 102.7 ± 0.7 kcal/mol